Calculated reaction path (gas phase, no zero-point energy; ±0.5 kcal/mol)

C[CH+]CS(C)(=O)=O → CC1CS(C)(=O)=[O+]1 (ring closure (ring of 4))

16
reactant, positions in Å
C -0.05 1.86 1.19
C 0.38 0.47 1.12
C -0.49 -0.60 0.96
S -0.74 -0.66 -1.08
C 0.71 -1.50 -1.60
O -1.87 -1.51 -1.14
O -0.73 0.69 -1.53
H 0.53 2.39 1.95
H -1.11 1.98 1.33
H 0.25 2.33 0.24
H 1.45 0.28 1.09
H -1.54 -0.44 1.21
H -0.12 -1.61 1.14
H 1.58 -0.88 -1.36
H 0.60 -1.61 -2.67
H 0.74 -2.48 -1.11

16
transition state, 2 kcal/mol above the reactant
C -0.27 2.00 1.11
C 0.37 0.74 0.82
C -0.29 -0.54 0.88
S -0.61 -0.71 -0.98
C 0.64 -1.83 -1.50
O -1.89 -1.30 -1.13
O -0.32 0.61 -1.46
H 0.08 2.21 2.14
H -1.36 1.95 1.12
H 0.12 2.81 0.50
H 1.43 0.76 0.57
H -1.27 -0.53 1.35
H 0.33 -1.37 1.19
H 1.62 -1.43 -1.24
H 0.54 -1.87 -2.59
H 0.46 -2.80 -1.06

16
product, -20 kcal/mol relative to the reactant
C -0.39 2.06 0.94
C 0.32 0.83 0.45
C -0.19 -0.53 0.95
S -0.55 -0.89 -0.74
C 0.63 -1.95 -1.47
O -1.87 -1.20 -1.14
O -0.05 0.56 -1.00
H -0.14 2.20 1.99
H -1.46 1.95 0.84
H -0.06 2.93 0.38
H 1.40 0.91 0.46
H -1.11 -0.50 1.53
H 0.54 -1.20 1.40
H 1.62 -1.69 -1.10
H 0.55 -1.79 -2.55
H 0.35 -2.98 -1.22

Changing bonds at start, saddle and product (Å; atoms numbered as listed): C2–O7 2.88, 2.39, 1.52